Lowest calculated barriers found (gas phase, no zero-point energy; from a machine-learned potential, ±0.6 kcal/mol)

**N[C@H]1CC(=O)S[C@H]1N**
1. N=CC(N)CC(=O)S; Ea = 41.0 kcal/mol, ΔE 19.0 kcal/mol
2. C=C(O)SC(N)C=N; Ea = 59.3 kcal/mol, ΔE 32.8 kcal/mol
3. N[C@H]1C=C(O)S[C@H]1N; Ea = 77.5 kcal/mol, ΔE 19.2 kcal/mol